Computed reactions, easiest found (gas phase, no zero-point energy; reactants and products apart)

reaction, barrier, reaction energy (kJ/mol)
C[C@](S)(Cl)[C@@H](O)S>>CC(S)(Cl)C=S.O  181 ± 2  61 ± 2
C[C@](S)(Cl)[C@@H](O)S>>CC(=S)C(O)S.Cl  197 ± 2  50 ± 2
C=C(Cl)C1(Cl)CC1>>ClC1=C(Cl)CCC1  220 ± 9  -110 ± 2
C=C(Cl)C1(Cl)CC1>>C=C(Cl)C(=C)CCl  250 ± 9  -40 ± 2
C=C(Cl)C1(Cl)CC1>>ClCC(Cl)=C1CC1  258 ± 2  36 ± 2
C=C(Cl)C1(Cl)CC1>>C=C(Cl)/C(Cl)=C\C  282 ± 9  -33 ± 2
C=C(Cl)C1(Cl)CC1>>C=C(Cl)C1=CC1.Cl  289 ± 2  159 ± 2
C=C(Cl)C1(Cl)CC1>>C#CC1(Cl)CC1.Cl  291 ± 2  134 ± 2
C=C(Cl)C1(Cl)CC1>>ClC1(Cl)CC12CC2  310 ± 9  68 ± 2
C=C(Cl)C1(Cl)CC1>>C=C1CCC1(Cl)Cl  325 ± 2  -9 ± 2
C=NCC#CC.O=C1CCN1F>>C=NC=C=C(C)C1(O)CCN1F  159 ± 4  -41 ± 4
C=NCC#CC.O=C1CCN1F>>C=C=C(CN=C)C1(O)CCN1F  167 ± 4  -43 ± 4
C=NCC#CC.O=C1CCN1F>>C=NC/C(=C\C)OC1=CCN1F  200 ± 4  -13 ± 4